Loss of hydrogen, calculated (gas phase, no zero-point energy; products apart; closed-shell steps only; from a machine-learned potential)

(barrier, reaction energy; kcal/mol)
- O[SiH](CS)SCBr → O[Si]1(SCBr)CS1.[H][H]: 51.4 ± 0.5, 17.5 ± 0.5
- N/C(S)=C1/CC1F → NC(=S)C1=CC1F.[H][H]: 58.0 ± 0.5, 26.3 ± 0.5
- C[C@]1(O)O[C@@H](Br)[C@H](N=N)CS1 → C[C@]1(O)O[C@@H](Br)C(=[N+]=[N-])CS1.[H][H]: 60.2 ± 0.8, 28.3 ± 0.8
- OC(F)[SiH3] → FC1O[SiH2]1.[H][H]: 68.6 ± 0.3, 24.5 ± 0.3
- CSCN=C(C)C → C=C(C)/N=C\SC.[H][H]: 69.9 ± 0.5, 32.4 ± 0.5
- SC1CCSC1 → S=C1CCSC1.[H][H]: 85.8 ± 0.4, 32.5 ± 0.4
- OC(F)[SiH3] → O=C(F)[SiH3].[H][H]: 87.5 ± 0.3, 12.0 ± 0.3
- CC(C)C(S)(S)OCO → CC(C)C(S)(S)OC=O.[H][H]: 88.8 ± 0.6, 14.2 ± 0.6
- C=CCC(CO)OCC → C=CCC(C=O)OCC.[H][H]: 89.3 ± 0.4, 27.9 ± 0.4
- CC/C(Cl)=C(/C)F → C=C(F)/C(Cl)=C\C.[H][H]: 90.7 ± 0.5, 38.3 ± 0.5
- C#CB1COCN1 → C#CB1COC=N1.[H][H]: 91.1 ± 0.5, 31.6 ± 0.5